Computed activation energies (gas phase, electronic energies; closed-shell steps only; ±0.5 kcal/mol)

From O=C(O)CCc1cccc(O)c1
- O=C(O)CCC1=CC(=O)CC=C1: barrier 73 kcal/mol  (hydrogen shift)
- CCc1cccc(O)c1.O=C=O: barrier 77 kcal/mol  (loss of carbon dioxide)
From O=[N+]([O-])c1cccc(C[SiH3])c1
- O=NOc1cccc(C[SiH3])c1: barrier 65 kcal/mol  ([1,2] shift of a group)
From C=CC(CC)ON
- C/C=C/CC.N=O: barrier 45 kcal/mol
- C/C=C\ON.C=C: barrier 61 kcal/mol  (loss of ethylene)
- C/C=C/ON.C=C: barrier 63 kcal/mol  (loss of ethylene)
- C=CC(=O)CC.N: barrier 70 kcal/mol  (loss of ammonia)
- C=C=CCC.NO: barrier 82 kcal/mol
- CCC1CCNO1: barrier 90 kcal/mol
- NOC1CCCC1: barrier 103 kcal/mol